Computed reactant, transition state and product (gas phase, no zero-point energy; machine-learned potential, ±0.6 kcal/mol)

BCCN(C)C#COC=O → CN1[C][C@H]2OC=[O+][BH2-][C@@H]2C1

20
reactant, positions in Å
B 1.56 -2.03 0.07
C 0.11 -1.86 -0.46
C -0.06 -0.73 -1.46
N 0.26 0.56 -0.84
C 0.44 1.65 -1.79
C -0.53 0.89 0.22
C -1.25 1.18 1.13
O -1.94 1.51 2.21
C -1.34 1.27 3.42
O -0.28 0.76 3.57
H 2.49 -1.64 -0.58
H 1.78 -2.61 1.08
H -0.10 -2.82 -0.97
H -0.63 -1.79 0.34
H 0.64 -0.85 -2.29
H -1.08 -0.70 -1.88
H 1.22 1.37 -2.49
H 0.74 2.54 -1.26
H -0.48 1.86 -2.35
H -2.02 1.61 4.21

20
transition state, 28.1 kcal/mol above the reactant
B 1.35 -1.82 0.17
C -0.03 -1.37 -0.21
C -0.27 -0.56 -1.44
N -0.31 0.96 -1.17
C 0.37 1.80 -2.14
C -0.60 1.37 0.02
C -0.57 0.73 1.16
O -1.48 0.71 2.17
C -1.05 0.14 3.33
O 0.01 -0.37 3.50
H 2.30 -1.33 -0.38
H 1.52 -2.63 1.03
H -0.90 -1.89 0.17
H 0.08 -0.33 0.86
H 0.56 -0.66 -2.13
H -1.20 -0.80 -1.95
H 1.45 1.61 -2.11
H 0.17 2.84 -1.92
H -0.00 1.56 -3.14
H -1.85 0.22 4.07

20
product, -37.1 kcal/mol relative to the reactant
B 0.73 -1.84 1.00
C -0.11 -0.76 0.16
C 0.28 -0.28 -1.22
N -0.26 1.11 -1.21
C -0.46 1.80 -2.47
C -0.51 1.65 -0.04
C -0.01 0.57 0.88
O -0.70 0.53 2.17
C -0.50 -0.54 2.86
O 0.15 -1.54 2.53
H 1.90 -1.60 1.07
H 0.46 -3.00 0.85
H -1.17 -1.02 0.13
H 1.04 0.81 1.12
H 1.36 -0.24 -1.37
H -0.17 -0.84 -2.04
H 0.50 1.88 -3.00
H -0.86 2.78 -2.27
H -1.15 1.23 -3.09
H -0.97 -0.51 3.83

Changing bonds at start, saddle and product (Å; atoms numbered as listed): C2–H14 1.09, 1.49, 2.17; B1–O10 4.84, 3.88, 1.67; C2–C7 3.69, 2.56, 1.52; C7–H14 3.14, 1.28, 1.10


NPOC(=O)C(=O)Cl → Cl.O=c1[nH][pH]oc1=O (loss of hydrogen chloride)

11
reactant, positions in Å
N 1.68 -0.37 0.30
P 0.97 -0.40 -1.19
O -0.70 -0.77 -0.94
C -1.59 -0.05 -0.28
O -2.78 -0.15 -0.42
C -1.06 0.92 0.77
O -1.06 0.74 1.94
Cl -0.48 2.43 0.04
H 1.87 0.52 0.73
H 1.65 -1.14 0.95
H 1.20 -1.76 -1.47

11
transition state, 20.7 kcal/mol above the reactant
N 0.93 -0.02 0.50
P 0.94 -0.41 -1.29
O -0.71 -0.52 -1.38
C -1.43 -0.14 -0.29
O -2.61 -0.07 -0.26
C -0.52 0.05 0.92
O -0.83 0.10 2.06
Cl 0.16 2.37 -0.47
H 1.17 1.02 0.51
H 1.46 -0.62 1.13
H 1.14 -1.79 -1.00

11
product, -9.1 kcal/mol relative to the reactant
N 1.14 -0.75 0.33
P 1.14 -1.41 -1.27
O -0.37 -0.78 -1.56
C -0.96 -0.16 -0.50
O -2.07 0.27 -0.52
C 0.01 -0.09 0.68
O -0.22 0.50 1.71
Cl -0.70 3.43 0.41
H -0.91 2.39 1.14
H 1.94 -0.71 0.94
H 0.71 -2.72 -0.94

Changing bonds at start, saddle and product (Å; atoms numbered as listed): N1–H9 1.01, 1.06, 3.84; C6–Cl8 1.78, 2.79, 3.59; N1–C6 3.07, 1.51, 1.36; Cl8–H9 3.11, 1.95, 1.28


CC1=C2CN(C=N2)C1 → C=C(C)C1=NC=NC1 (ring opening)

16
reactant, positions in Å
C -1.62 -0.64 1.16
C -0.35 0.05 0.80
C -0.30 1.14 -0.07
C 1.16 1.33 -0.43
N 1.30 -0.07 -0.94
C 0.08 -0.05 -1.76
N -0.90 0.68 -1.35
C 0.90 -0.73 0.41
H -1.70 -1.60 0.65
H -1.67 -0.84 2.23
H -2.48 -0.03 0.89
H 1.32 2.05 -1.23
H 1.82 1.51 0.41
H 0.03 -0.64 -2.66
H 1.78 -0.66 1.05
H 0.65 -1.78 0.27

16
transition state, 9.3 kcal/mol above the reactant
C -1.93 -0.48 0.82
C -0.47 -0.17 0.85
C 0.03 1.03 0.31
C 1.50 0.95 0.04
N 1.35 -0.05 -1.06
C 0.23 0.51 -1.69
N -0.59 1.24 -0.95
C 0.51 -1.14 0.42
H -2.17 -1.16 0.00
H -2.52 0.43 0.69
H -2.23 -0.96 1.75
H 2.12 0.60 0.85
H 1.89 1.88 -0.37
H -0.01 0.27 -2.71
H 1.47 -1.28 0.89
H 0.09 -2.05 -0.00

16
product, -86.7 kcal/mol relative to the reactant
C -2.04 -0.53 0.69
C -0.55 -0.40 0.78
C 0.14 0.16 -0.38
C 1.62 0.39 -0.53
N 1.75 0.94 -1.87
C 0.55 0.98 -2.31
N -0.48 0.52 -1.45
C 0.15 -0.78 1.86
H -2.32 -1.10 -0.19
H -2.50 0.45 0.59
H -2.43 -1.02 1.58
H 2.20 -0.53 -0.45
H 2.01 1.10 0.20
H 0.29 1.34 -3.30
H 1.23 -0.67 1.90
H -0.34 -1.20 2.73

Bond lengths, start to saddle to product (Å; atoms in order): N5–C8 1.55, 2.02, 4.41